Computed reactions, easiest found (electronic energies, gas phase; products apart; from a machine-learned potential)

Reactions of C[C@@H](O)[C@H](CN)SC=S
* C[C@H]1O[C@@H](S)S[C@H]1CN, barrier 1.70 ± 0.03 eV; energy change -0.05 ± 0.03 eV
* CC(O)/C=C/N.S=CS, barrier 2.08 ± 0.03 eV; energy change 0.90 ± 0.03 eV
* C[C@@H](OC=S)[C@@H](S)CN, barrier 2.49 ± 0.03 eV; energy change 0.08 ± 0.03 eV
* NC[C@H](S)[C@H](O)CC=S, barrier 3.60 ± 0.03 eV; energy change 0.30 ± 0.03 eV
* CC=O.NCCSC=S, barrier 3.97 ± 0.03 eV; energy change 0.59 ± 0.03 eV  (loss of acetaldehyde)
* C.NCC(C=O)SC=S, barrier 4.11 ± 0.03 eV; energy change 0.51 ± 0.03 eV  (loss of methane)
Reactions of CS[C@@](C)(Cl)[C@H](C#N)CC=O
* CS/C(C)=C(/C#N)CC=O.Cl, barrier 1.93 ± 0.04 eV; energy change 0.46 ± 0.03 eV  (loss of hydrogen chloride)
* CS[C@@](C)(Cl)[C@H](C#N)/C=C/O, barrier 2.95 ± 0.03 eV; energy change 0.30 ± 0.03 eV  ([1,3] hydrogen shift)
* C=C(Cl)SC.N=C=CCC=O, barrier 3.11 ± 0.03 eV; energy change 2.17 ± 0.03 eV
* CS[C@@](C)(Cl)C1=C=N[C@@H](O)C1, barrier 3.59 ± 0.03 eV; energy change 3.17 ± 0.09 eV
* CS[C@@](C)(Cl)[C@@H]1C(=N)[C@H]1C=O, barrier 4.05 ± 0.09 eV; energy change 1.49 ± 0.03 eV